Loss of hydrogen fluoride: 10 computed examples (electronic energies, gas phase; products apart; closed-shell steps only; from a machine-learned potential)

(barrier, reaction energy; kJ/mol)
CC[C@]1(CO)C[C@H]1OF>>CC/C(=C/C=O)CO.F  79 ± 9  -330 ± 3
C/C(C=O)=C(\CN)CF>>C=C(C=O)C(=C)CN.F  194 ± 3  39 ± 3
C=C(C)[C@](C)(F)[C@H](O)[SiH2]C>>C=C(C)C(=C)C(O)[SiH2]C.F  216 ± 3  57 ± 3
N#C[C@](F)(P)[C@@H]1CSS1>>F.N#CC(=P)C1CSS1  227 ± 3  14 ± 3
C=C(C)C(C)(F)CON>>C=C(C)/C(C)=C/ON.F  240 ± 3  34 ± 3
C#C[C@H](OC)[C@H](C)F>>C#C/C(=C\C)OC.F  258 ± 2  37 ± 2
FCC1CCN=N1>>C=C1CCN=N1.F  267 ± 2  41 ± 2
C#C[C@H](OC)[C@H](C)F>>C#CC(C=C)OC.F  274 ± 2  73 ± 2
O=C(Br)C1(F)CC1=O>>F.O=C(Br)C1=CC1=O  278 ± 3  51 ± 2
C[C@H]1CCC[C@]1(F)C(=O)F>>CC1=C(C(=O)F)CCC1.F  521 ± 3  26 ± 3